Calculated reactions, lowest barriers found (gas phase, no zero-point energy; relative to the pair in contact; products in contact; ±0.6 kcal/mol)

reaction, barrier, reaction energy (kcal/mol)
C=[O+]C.NC(=O)C1CO1 >> C=O.COC(=[NH2+])C1CO1  52.8  -7.0
C=[O+]C.OB(O)C1CO1 >> C=O.C[O+]1CC1B(O)O  8.4  -10.8
C=[O+]C.OB(O)C1CO1 >> C=O.C[OH+]B(O)C1CO1  23.8  +11.3
Nc1ccc(C2CO2)cc1.O=N[O-] >> Nc1ccc(C(C[O-])ON=O)cc1  21.3  +9.6